Easiest reactions found, calculated (electronic energies, gas phase; products apart, ions in contact; closed-shell steps only)

CSC1=CCP(N)CO1
* CSC(=O)C1CP1CN, barrier 56.7 ± 0.6 kcal/mol, reaction energy 4.5 ± 0.6 kcal/mol
* C=CC(OCP=N)SC, barrier 56.8 ± 0.6 kcal/mol, reaction energy 32.6 ± 0.7 kcal/mol
* CSC1=CCP=CO1.N, barrier 66.2 ± 0.6 kcal/mol, reaction energy 30.5 ± 0.6 kcal/mol
* C=CC(O/C=P\N)SC, barrier 81.3 ± 0.6 kcal/mol, reaction energy 24.9 ± 0.6 kcal/mol
* C=P(=[NH2+])CC=C=O.C[S-], barrier 83.3 ± 2.1 kcal/mol, reaction energy 75.7 ± 2.1 kcal/mol
* CO/C(=C\CP=N)SC, barrier 94.6 ± 0.7 kcal/mol, reaction energy 27.2 ± 0.6 kcal/mol